Computed reactant, transition state and product (gas phase, no zero-point energy; from a machine-learned potential, ±0.6 kcal/mol)

CSc1ccc(C2CO2)o1 → CSc1ccc(CC=O)o1

Start (Å)
C 0.2 0.7 0.9
C 0.1 -0.7 1.0
C -0.2 -1.2 -0.2
O -0.4 -0.2 -1.1
C -0.1 1.0 -0.4
S -0.5 -2.8 -0.9
C 0.0 -3.8 0.5
C -0.2 2.2 -1.1
C 0.3 3.5 -0.7
O -1.1 3.3 -0.6
H 0.5 1.4 1.7
H 0.3 -1.3 1.9
H -0.6 -3.6 1.4
H 1.0 -3.5 0.8
H -0.1 -4.8 0.2
H -0.4 2.1 -2.2
H 0.9 3.5 0.3
H 0.6 4.2 -1.4

Saddle point (Å), 45.1 kcal/mol above the start
C 0.2 0.6 0.8
C 0.3 -0.8 0.9
C -0.1 -1.3 -0.3
O -0.5 -0.3 -1.1
C -0.3 0.9 -0.5
S -0.3 -2.9 -0.9
C 0.3 -3.8 0.5
C -0.5 2.1 -1.1
C -0.1 3.4 -0.6
O -1.0 4.4 -0.6
H 0.4 1.4 1.6
H 0.6 -1.3 1.8
H -0.3 -3.6 1.4
H 1.3 -3.5 0.7
H 0.3 -4.8 0.2
H -1.0 2.1 -2.1
H 0.3 3.3 0.5
H 0.8 3.7 -1.2

Product (Å), -23.1 kcal/mol from the start
C -0.2 0.7 0.9
C 0.1 -0.7 1.0
C 0.1 -1.2 -0.3
O -0.1 -0.2 -1.2
C -0.3 1.0 -0.5
S 0.4 -2.7 -0.9
C 0.6 -3.6 0.6
C -0.6 2.2 -1.3
C -0.0 3.4 -0.5
O -0.7 4.4 -0.2
H -0.3 1.5 1.7
H 0.2 -1.2 1.9
H -0.3 -3.6 1.2
H 1.4 -3.3 1.2
H 0.7 -4.7 0.3
H -1.6 2.4 -1.4
H 1.0 3.4 -0.3
H -0.1 2.1 -2.2

Bond lengths, start to saddle to product (Å; atoms in order): C8-O10 1.44, 2.42, 2.40; C9-H18 1.08, 1.12, 2.12; C8-H18 2.20, 2.04, 1.09


CC(=O)Cc1ccc(CO)o1 → C/C(O)=C\c1ccc(CO)o1 ([1,3] hydrogen shift)

Start (Å)
C 1.4 -0.8 -1.2
C 1.0 -1.5 -0.0
C 0.4 -0.5 0.8
O 0.4 0.7 0.2
C 1.0 0.5 -1.0
C -0.3 -0.6 2.1
C -1.8 -0.9 2.0
C -2.6 -0.2 0.9
O -2.3 -1.6 2.8
C 1.2 1.7 -1.9
O 1.7 1.3 -3.1
H 1.9 -1.2 -2.1
H 1.1 -2.5 0.2
H -0.2 0.3 2.6
H 0.2 -1.4 2.7
H -2.2 -0.6 -0.0
H -2.4 0.9 0.9
H -3.6 -0.4 1.1
H 1.8 2.4 -1.4
H 0.2 2.2 -2.0
H 1.9 2.1 -3.7

Saddle point (Å), 64.9 kcal/mol above the start
C 1.4 -0.7 -1.3
C 0.8 -1.4 -0.2
C 0.4 -0.4 0.6
O 0.6 0.8 0.1
C 1.2 0.6 -1.1
C -0.4 -0.5 1.9
C -1.8 -0.8 2.0
C -2.8 -0.6 1.0
O -2.0 -1.4 3.1
C 1.5 1.9 -1.9
O 2.1 1.5 -3.1
H 1.9 -1.1 -2.2
H 0.8 -2.4 -0.0
H -0.1 0.3 2.6
H -0.7 -1.4 3.1
H -2.4 -0.8 -0.0
H -3.1 0.5 1.0
H -3.7 -1.2 1.1
H 2.2 2.5 -1.3
H 0.6 2.4 -2.0
H 2.3 2.3 -3.6

Product (Å), 7.8 kcal/mol from the start
C 0.9 -0.3 -1.7
C 0.1 -1.0 -0.7
C 0.0 -0.1 0.4
O 0.7 1.0 0.1
C 1.2 0.9 -1.2
C -0.6 -0.1 1.7
C -1.7 -0.9 2.0
C -2.5 -1.7 1.1
O -2.1 -0.9 3.3
C 2.0 2.0 -1.7
O 2.6 1.6 -2.9
H 1.2 -0.7 -2.7
H -0.3 -2.0 -0.7
H -0.1 0.5 2.4
H -1.5 -0.4 3.9
H -2.4 -1.4 0.1
H -3.5 -1.6 1.4
H -2.2 -2.7 1.2
H 2.8 2.3 -1.0
H 1.4 2.9 -1.8
H 2.9 2.4 -3.4

Bond lengths, start to saddle to product (Å; atoms in order): C6-H15 1.09, 1.50, 2.40; O9-H15 2.48, 1.27, 0.96


COC(=O)C[N+](=O)[O-] → COC(=O)/C=[N+](/[O-])O ([1,3] hydrogen shift)

Start (Å)
C 0.2 -1.0 1.0
C -0.1 -0.0 -0.1
O -0.5 -0.3 -1.2
O 0.1 1.2 0.3
C -0.2 2.2 -0.7
N 0.1 -2.4 0.5
O -0.9 -3.0 0.6
O 1.1 -2.8 -0.1
H -0.5 -0.9 1.8
H 1.2 -0.8 1.3
H -1.3 2.2 -0.9
H 0.0 3.2 -0.2
H 0.3 2.1 -1.6

Saddle point (Å), 59.5 kcal/mol above the start
C 0.3 -0.9 1.0
C -0.1 0.0 -0.1
O -0.6 -0.3 -1.1
O 0.2 1.3 0.3
C -0.2 2.3 -0.7
N 0.3 -2.3 0.5
O -0.9 -2.7 0.7
O 1.2 -3.0 -0.0
H -1.0 -1.6 1.2
H 1.3 -0.7 1.5
H -1.3 2.2 -0.8
H 0.1 3.2 -0.2
H 0.3 2.1 -1.6

Product (Å), 5.3 kcal/mol from the start
C 0.8 -1.0 0.6
C -0.1 0.0 0.0
O -1.1 -0.2 -0.7
O 0.4 1.3 0.3
C -0.4 2.3 -0.3
N 0.5 -2.2 0.5
O -0.5 -2.6 -0.3
O 1.2 -3.2 0.9
H -1.0 -1.8 -0.6
H 1.7 -0.7 1.2
H -1.5 2.3 0.1
H 0.0 3.2 0.0
H -0.5 2.2 -1.4

Bond lengths, start to saddle to product (Å; atoms in order): C1-H9 1.09, 1.52, 2.28; O7-H9 2.42, 1.20, 1.00